Calculated reactions (electronic energies, gas phase; products apart; ±0.6 kcal/mol)

CC#C[CH:1](Cl)[CH2:2][O:3]/C(C)=[CH:4]/F>>CC#C[C:1](Cl)=[CH2:2].CC(=[O:3])[CH2:4]F
broken C1–H5, C2–O3; formed C4–H5
Ea = 47 kcal/mol; energy change 0 kcal/mol

C/C(=C\F)OC[CH:2](C#C[CH3:1])[Cl:3]>>C/C(=C\F)OC[CH:2]=C=C=[CH2:1].[ClH:3]
broken C1–H4, C2–Cl3; formed Cl3–H4
Ea = 60 kcal/mol; energy change +27 kcal/mol

---

C[C:3](C=[NH:4])(CF)[N:2]=[CH2:1]>>C/[C:3](=C\[NH2:4])CF.[CH:1]#[N:2]
broken C1–H5, N2–C3; formed N4–H5
Ea = 43 kcal/mol; energy change +1 kcal/mol

C=[N:1][C:2](C)(C=N)[CH2:3][F:4]>>C=[N:1][CH2:3][C:2](C)(C=N)[F:4]
broken N1–C2, C3–F4; formed N1–C3, C2–F4
Ea = 81 kcal/mol; energy change -4 kcal/mol

C=N[C:1](CF)([CH3:2])[CH:3]=[NH:4]>>C=N[C:1](CF)=[CH2:2].[CH:3]#[N:4].[H:5][H:6]
broken C1–C3, C2–H5, N4–H6; formed H5–H6
Ea = 84 kcal/mol; energy change +44 kcal/mol